Easiest reactions found, calculated (gas phase, electronic energies; reactants and products apart; closed-shell steps only; machine-learned potential)

From C[Si](C)(C)C(=O)C(=O)[N+](=O)[O-]

| product | barrier (kcal/mol) | reaction energy (kcal/mol) | kind |
|---|---|---|---|
| C[Si](C)(C)C(=O)ON=O.[C-]#[O+] | 22.2 ± 0.8 | -18.5 ± 0.8 | loss of carbon monoxide |
| C[Si](C)(C)C(=O)C(=O)ON=O | 23.8 ± 0.8 | -15.0 ± 0.8 | [1,2] shift of a group |

---

From C=P.CC(=O)CCC=C=O

| product | barrier (kcal/mol) | reaction energy (kcal/mol) | kind |
|---|---|---|---|
| CPO/C(C)=C\CC=C=O | 23.8 ± 0.7 | -21.7 ± 0.7 | addition |
| CC(=O)C/C=C/C(=O)CP | 25.6 ± 0.7 | -31.1 ± 0.7 | addition |
| CPOC#CCCC(C)=O | 30.4 ± 0.7 | -6.1 ± 0.7 | addition |
| CPC(=C=O)CCC(C)=O | 39.7 ± 0.8 | -33.4 ± 0.7 | addition |
| CC(=O)CCC#COCP | 41.3 ± 0.7 | 16.1 ± 0.7 | addition |
| C=PC(=O)CCCC(C)=O | 42.7 ± 0.7 | -27.9 ± 0.7 | addition |

---

From C=CO.CC(=C=O)CC#N

| product | barrier (kcal/mol) | reaction energy (kcal/mol) | kind |
|---|---|---|---|
| CC(=C=O)CC(=N)CC=O | 22.5 ± 0.7 | -16.1 ± 0.7 | addition |
| CC(CC#N)C(=O)CC=O | 23.4 ± 0.7 | -38.0 ± 0.7 | addition |
| C=CO/C(O)=C(/C)CC#N | 33.2 ± 0.7 | -14.3 ± 0.7 | addition |
| C/C(=C\C#N)C(=O)C(C)O | 37.9 ± 0.8 | -34.2 ± 0.7 | addition |
| CC(=C=O)C/C=N/CC=O | 44.8 ± 0.7 | -6.4 ± 0.7 | addition |
| CC(C=O)(CC#N)CC=O | 46.0 ± 0.7 | -34.1 ± 0.7 | addition |

---

From CSC(=O)C(=O)B(O)O

| product | barrier (kcal/mol) | reaction energy (kcal/mol) | kind |
|---|---|---|---|
| CSC(=C=O)OB(O)O | 45.4 ± 2.1 | 0.8 ± 0.6 | [1,3] shift of a group |
| CSC1(O)OB(O)C1=O | 53.4 ± 0.6 | 32.6 ± 0.6 |  |
| CSC(=O)C1(O)OB1O | 54.9 ± 0.6 | 33.0 ± 0.7 |  |
| COC(=S)C(=O)B(O)O | 65.4 ± 0.6 | 17.4 ± 0.6 | [1,3] shift of a group |
| C=S.O=CC(=O)B(O)O | 69.6 ± 0.7 | 41.5 ± 0.6 |  |

---

From C[C@H](Br)[C@@H](F)OCF

| product | barrier (kcal/mol) | reaction energy (kcal/mol) | kind |
|---|---|---|---|
| C[C@@H](F)[C@H](Br)OCF | 55.5 ± 0.6 | 4.8 ± 0.6 |  |
| C/C(Br)=C\OCF.F | 59.7 ± 0.6 | 20.3 ± 0.6 | loss of hydrogen fluoride |
| Br.C=CC(F)OCF | 61.5 ± 0.6 | 23.0 ± 0.6 | loss of hydrogen bromide |
| Br.C/C=C(/F)OCF | 67.4 ± 0.6 | 28.5 ± 0.6 | loss of hydrogen bromide |
| C/C(Br)=C/F.OCF | 79.8 ± 0.6 | 28.0 ± 0.6 |  |
| FCOC(F)CCBr | 81.2 ± 0.6 | 0.3 ± 0.6 |  |
| CC(Br)C=O.FCF | 82.4 ± 0.6 | 13.9 ± 0.6 |  |
| CC(Br)C(=O)F.CF | 105.5 ± 0.6 | 3.7 ± 0.6 | loss of fluoromethane |

---

From C=CC#C/N=C(\N)Cl

| product | barrier (kcal/mol) | reaction energy (kcal/mol) | kind |
|---|---|---|---|
| C=CC=C=NC(=N)Cl | 35.7 ± 0.6 | -1.6 ± 0.6 | [1,5] hydrogen shift |
| C=C=C=C=NC(N)Cl | 90.1 ± 0.6 | 22.4 ± 0.6 | [1,5] hydrogen shift |

---

From CCOC(C)(C)NCO

| product | barrier (kcal/mol) | reaction energy (kcal/mol) | kind |
|---|---|---|---|
| C=O.CCOC(C)(C)N | 42.8 ± 0.6 | 17.1 ± 0.6 | loss of formaldehyde |
| C=NC(C)(C)OCC.O | 54.9 ± 0.6 | 12.0 ± 0.6 | loss of water |
| CC(C)=O.CCNCO | 74.7 ± 0.6 | 6.3 ± 0.6 | loss of acetone |
| C=C(C)OCC.NCO | 78.1 ± 0.7 | 17.9 ± 0.6 |  |

---

From O=C(S)C(=O)c1ccc(Cl)cc1

| product | barrier (kcal/mol) | reaction energy (kcal/mol) | kind |
|---|---|---|---|
| O=C1SC1(O)c1ccc(Cl)cc1 | 23.0 ± 0.8 | 16.7 ± 0.8 |  |
| O=C(C(O)=S)c1ccc(Cl)cc1 | 34.4 ± 0.8 | 4.0 ± 0.8 | [1,3] hydrogen shift |